Easiest reactions found, calculated (gas phase, electronic energies; products apart; closed-shell steps only)

**CC1(OC(=O)CCF)CS1**

| product | barrier (kcal/mol) | reaction energy (kcal/mol) |
|---|---|---|
| CC(=O)CSC(=O)CCF | 33.0 ± 0.7 | -7.1 ± 0.7 |
| CC(=S)COC(=O)CCF | 38.3 ± 0.7 | -0.7 ± 0.7 |
| C=C1CS1.O=C(O)CCF | 53.9 ± 0.7 | 23.8 ± 0.7 |
| CC1=CS1.O=C(O)CCF | 58.5 ± 0.7 | 43.5 ± 0.7 |
| C=C(CS)OC(=O)CCF | 58.9 ± 0.7 | 4.7 ± 0.7 |
| CC(=O)SCC(=O)CCF | 73.0 ± 0.7 | -8.1 ± 0.7 |

* * *

**C[C@@H]1[C@H](C)CC[C@H]1[SiH3]**

| product | barrier (kcal/mol) | reaction energy (kcal/mol) |
|---|---|---|
| C=CC(C)CCC[SiH3] | 84.2 ± 2.1 | 16.6 ± 0.6 |
| C.CC1C=C([SiH3])CC1 | 88.8 ± 2.1 | 15.0 ± 0.6 |
| C[C@@H]1CCC[SiH2][C@@H]1C | 108.8 ± 2.1 | -9.5 ± 0.6 |

* * *

**C=C(C)[C@@H]1C(=O)OC[C@H]1CC(=O)O**

| product | barrier (kcal/mol) | reaction energy (kcal/mol) |
|---|---|---|
| C[C@H]1COC(=O)C[C@@H]2COC(=O)[C@H]21 | 58.9 ± 0.6 | -0.3 ± 0.5 |
| CC1=C2C(=O)OCC2CC(O)(O)C1 | 75.3 ± 0.5 | 0.4 ± 0.5 |